Isomers, calculated energies in kcal/mol (gas phase, electronic energies; best shapes found; machine-learned potential)

| isomer | energy |
|---|---|
| CC#CSNS | 0.0 |
| CC1[C]SNS1 | 2.3 ± 0.4 |
| C/C=[C-]\[S+]=N\S | 24.4 ± 0.5 |

| isomer | energy |
|---|---|
| C=CCCC(=O)NC | 0.0 |
| CNC1=CCCCO1 | 11.2 ± 0.6 |
| C=COC(C=C)NC | 37.3 ± 0.6 |
| C[N-]C1=CCCC[OH+]1 | 72.0 ± 0.6 |

| isomer | energy |
|---|---|
| C[C@H]1CN(C)S[C@@](O)(F)C1=O | 0.0 |
| CC1CN(C)SO/C1=C(\O)F | 22.9 ± 0.8 |
| CC(CN(C)[S-])C(=O)C(=[OH+])F | 39.1 ± 2.1 |
| C=C(C)/C(O/[SH]=N\C)=C(/O)F | 57.3 ± 0.8 |